Computed reactant, transition state and product (gas phase, no zero-point energy; ±0.02 eV)

C#CC(N)(O)CCP → C#CC(=O)CCP.N (loss of ammonia)

Start (Å)
C 1.78 -2.84 -0.26
C 0.95 -1.99 -0.05
C -0.04 -0.92 0.20
N -1.09 -1.07 -0.80
O -0.63 -1.07 1.48
C 0.70 0.42 0.24
C -0.18 1.63 0.58
P -1.09 2.32 -0.88
H 2.50 -3.60 -0.43
H -0.70 -1.28 -1.70
H -1.63 -0.21 -0.88
H -1.23 -1.82 1.40
H 1.21 0.56 -0.72
H 1.47 0.33 1.00
H 0.45 2.41 1.02
H -0.91 1.35 1.34
H -1.51 3.54 -0.29
H 0.02 2.90 -1.53

Saddle point (Å), 1.64 eV above the start
C 1.85 -2.84 -0.35
C 1.07 -1.97 -0.06
C 0.10 -0.91 0.31
N -1.11 -1.04 -0.66
O -0.61 -1.15 1.44
C 0.79 0.46 0.24
C -0.10 1.62 0.69
P -1.14 2.26 -0.70
H 2.55 -3.60 -0.59
H -1.03 -1.79 -1.34
H -1.41 -0.17 -1.10
H -1.54 -1.28 0.43
H 1.22 0.62 -0.75
H 1.63 0.37 0.94
H 0.51 2.42 1.10
H -0.76 1.25 1.47
H -1.78 3.32 -0.03
H -0.18 3.08 -1.33

Product (Å), +0.09 eV from the start
C 1.76 -2.93 0.06
C 1.09 -1.98 0.41
C 0.33 -0.82 0.84
N -1.22 -1.02 -1.77
O -0.72 -0.94 1.43
C 0.97 0.51 0.52
C 0.16 1.71 1.02
P -1.30 2.07 -0.07
H 2.33 -3.77 -0.24
H -1.36 -1.42 -2.69
H -1.83 -0.22 -1.70
H -1.55 -1.69 -1.09
H 1.13 0.54 -0.56
H 1.96 0.50 0.97
H 0.80 2.58 1.09
H -0.23 1.49 2.02
H -1.68 3.28 0.56
H -0.58 2.74 -1.09

Changing bonds at start, saddle and product (Å; atoms numbered as listed): C3–N4 1.45, 1.56, 3.04; O5–H12 0.96, 1.38, 2.76; N4–H12 2.33, 1.19, 1.01


C=N[C@@H](C)[C@@H](O)Br → CC(C=O)NCBr

Start (Å)
C -1.46 -0.62 -1.53
N -1.09 -0.25 -0.38
C 0.32 0.08 -0.20
C 0.45 1.58 0.03
C 0.80 -0.69 1.03
O -0.03 -0.53 2.10
Br 0.98 -2.61 0.53
H -0.77 -0.71 -2.37
H -2.50 -0.87 -1.69
H 0.92 -0.23 -1.07
H 1.49 1.84 0.22
H -0.15 1.88 0.89
H 0.11 2.12 -0.85
H 1.81 -0.41 1.31
H -0.93 -0.55 1.76

Saddle point (Å), 1.01 eV above the start
C -1.69 -0.48 -1.24
N -0.96 -0.29 -0.23
C 0.46 0.03 -0.17
C 0.65 1.53 -0.10
C 0.78 -0.63 1.20
O -0.20 -0.57 2.00
Br 1.15 -2.74 0.47
H -1.28 -0.36 -2.24
H -2.72 -0.78 -1.11
H 0.98 -0.43 -1.00
H 1.71 1.75 0.04
H 0.11 1.95 0.75
H 0.32 2.01 -1.02
H 1.80 -0.48 1.56
H -1.17 -0.46 0.85

Product (Å), -0.25 eV from the start
C -1.27 -1.09 -0.98
N -0.91 -0.41 0.18
C 0.44 0.11 0.25
C 0.59 1.43 -0.50
C 0.83 0.28 1.69
O 0.16 -0.11 2.62
Br -0.20 -2.79 -1.33
H -1.09 -0.52 -1.88
H -2.29 -1.46 -0.93
H 1.16 -0.61 -0.17
H 1.61 1.79 -0.44
H -0.08 2.18 -0.07
H 0.34 1.31 -1.55
H 1.80 0.78 1.86
H -1.16 -0.88 1.04

Changing bonds at start, saddle and product (Å; atoms numbered as listed): C5–Br7 2.00, 2.26, 4.43; O6–H15 0.97, 1.51, 2.20; C1–Br7 3.76, 4.01, 2.04; N2–H15 2.16, 1.11, 1.01


CC(=O)CCO[SiH3] → CC1CCO[SiH2]O1

Start (Å)
C -0.49 -1.42 0.36
O 0.72 -1.67 -0.34
Si 2.22 -1.34 0.23
C -1.18 -0.20 -0.20
C -0.45 1.08 0.11
C -0.93 2.32 -0.59
O 0.48 1.10 0.89
H -1.13 -2.30 0.23
H -0.30 -1.28 1.42
H 3.09 -2.41 -0.30
H 2.23 -1.37 1.70
H 2.74 -0.05 -0.26
H -1.30 -0.29 -1.28
H -2.19 -0.11 0.22
H -0.69 2.24 -1.65
H -2.01 2.41 -0.50
H -0.45 3.20 -0.17

Saddle point (Å), 1.70 eV above the start
C -0.88 -1.61 0.42
O 0.49 -1.97 0.40
Si 1.63 -0.80 0.40
C -1.08 -0.34 -0.40
C -0.05 0.68 0.07
C -0.12 2.06 -0.51
O 0.34 0.52 1.30
H -1.45 -2.44 0.01
H -1.20 -1.44 1.45
H 2.60 -1.43 -0.54
H 2.48 -0.33 1.51
H 1.12 0.24 -0.72
H -1.00 -0.52 -1.47
H -2.06 0.09 -0.19
H -0.26 2.04 -1.59
H -0.99 2.54 -0.05
H 0.76 2.63 -0.25

Product (Å), -1.48 eV from the start
C -0.67 -1.60 0.36
O 0.70 -1.97 0.23
Si 1.72 -0.87 0.87
C -1.00 -0.36 -0.48
C 0.14 0.67 -0.48
C -0.38 2.09 -0.56
O 0.93 0.56 0.72
H -1.28 -2.45 0.06
H -0.89 -1.39 1.42
H 2.97 -0.94 0.10
H 1.96 -1.05 2.31
H 0.79 0.48 -1.34
H -1.19 -0.66 -1.51
H -1.91 0.09 -0.09
H -1.03 2.20 -1.43
H -0.96 2.32 0.33
H 0.44 2.80 -0.64

Bond lengths, start to saddle to product (Å; atoms in order): Si3–H12 1.47, 1.62, 2.75; Si3–O7 3.07, 2.05, 1.64; C5–H12 3.40, 1.48, 1.10